Isomers, calculated energies in kcal/mol (gas phase, electronic energies; best shapes found; ±0.7 kcal/mol)

isomer,energy
C=C/C(N)=C(\C)C(Br)C=O,0.0
CC1=C(N)[C@]2(C)[C@@H](Br)[C@@H]2O1,6.8
C#C/C(N)=C(\C)C(O)CBr,18.6
C=C=C(N)[C@@]1(C)[C@@H](O)[C@@H]1Br,32.6

---

isomer,energy
CN(C)C(=C/NN)/C(O)=N/S,0.0
CN(C)C(/C=N/N)=C(\O)NS,2.4
CN(C)C(/C=N/N)=C(\[O-])[NH2+]S,21.6